Calculated reactions and barriers (gas phase, electronic energies; relative to separate molecules; products apart, ions in contact; closed-shell steps only)

C=C1NCC(C)C2=C1[NH:2][O:1]2 → C=C1NCC(C)C(=[O:1])C1=[NH:2] (ring opening): broken O1–N2; barrier 14.3 ± 2.1 kcal/mol; ΔE -66.9 ± 0.7 kcal/mol

CC1C[NH:2]C(=[CH2:1])C2=C1ON2 → CC1C[N:2]=C([CH3:1])C2=C1ON2 ([1,3] hydrogen shift): broken N2–H3; formed C1–H3; barrier 65.1 ± 0.7 kcal/mol; ΔE -4.4 ± 0.7 kcal/mol

C=C1NC[CH:1](C)[C:2]2=[C:3]1NO2 → C=C1NC[C@H:1](C)[C@:3]12NO[C:2]2 ([1,2] shift of a group): broken C1–C2; formed C1–C3; barrier 66.4 ± 0.7 kcal/mol; ΔE 32.8 ± 0.7 kcal/mol

CC(C)(Cl)[CH:2]=[NH:3].ClCSN[NH2:1] → CC(C)(Cl)[CH:2]([NH:1]NSCCl)[NH2:3] (addition): broken N1–H4; formed N1–C2, H4–N3; barrier 42.2 ± 0.8 kcal/mol; ΔE -16.1 ± 0.8 kcal/mol

CC(C)(Cl)[CH:2]=[NH:3].N[NH:1]SCCl → CC(C)(Cl)[CH:2]([N:1](N)SCCl)[NH2:3] (addition): broken N1–H4; formed N1–C2, H4–N3; barrier 44.1 ± 0.8 kcal/mol; ΔE -15.0 ± 0.8 kcal/mol

CC(C)C[C:1]#C[CH2:2][SiH3:3] → CC(C)C[C:1](=C=[CH2:2])[SiH3:3] ([1,3] shift of a group): broken C2–Si3; formed C1–Si3; barrier 50.5 ± 0.6 kcal/mol; ΔE 1.4 ± 0.6 kcal/mol

C[CH:1]([CH3:2])[CH2:3]C#[C:4]C[SiH3] → C[CH:1]=[CH2:2].[SiH3]C[CH:4]=C=[CH2:3] (loss of propene): broken C1–C3, C2–H5; formed C4–H5; barrier 62.8 ± 0.6 kcal/mol; ΔE 29.1 ± 0.6 kcal/mol

CC(C)[CH2:1]C#C[CH2:2][SiH3:3] → CC(C)[CH:1]=C=C=[CH2:2].[SiH4:3] (fragmentation): broken C1–H4, C2–Si3; formed Si3–H4; barrier 79.0 ± 0.6 kcal/mol; ΔE 41.0 ± 0.6 kcal/mol

CNC/[C:1](N)=C(\C)[O:2][CH2:3][OH:4] → CNC[CH:1](N)C(C)=[O:2].[CH2:3]=[O:4] (loss of formaldehyde): broken O2–C3, O4–H5; formed C1–H5; barrier 38.9 ± 0.7 kcal/mol; ΔE 5.2 ± 0.7 kcal/mol

C[O:1][CH:2](C)[PH2:3] → C[CH:2]=[PH:3].C[OH:1] (loss of methanol): broken O1–C2, P3–H4; formed O1–H4; barrier 49.7 ± 0.3 kcal/mol; ΔE 14.0 ± 0.4 kcal/mol

C[O:1][CH:2](C)[PH2:3] → C[O:1][PH2:3]=[CH:2]C ([1,2] shift of a group): broken O1–C2; formed O1–P3; barrier 66.9 ± 0.3 kcal/mol; ΔE 11.6 ± 0.3 kcal/mol

C[O:1][CH:2](P)[CH3:3] → C[OH:1].P[CH:2]=[CH2:3] (loss of methanol): broken O1–C2, C3–H4; formed O1–H4; barrier 69.0 ± 0.3 kcal/mol; ΔE 16.7 ± 0.4 kcal/mol

CO[CH:1]([CH3:2])[PH2:3] → CO[CH:1]=[PH:3].[CH4:2] (loss of methane): broken C1–C2, P3–H4; formed C2–H4; barrier 86.7 ± 2.0 kcal/mol; ΔE 12.9 ± 0.3 kcal/mol

CO[CH:1]([CH3:2])[PH2:3] → CO[CH2:1][CH2:2][PH2:3] (rearrangement): broken C1–P3, C2–H4; formed C1–H4, C2–P3; barrier 106.0 ± 0.4 kcal/mol; ΔE -0.3 ± 0.3 kcal/mol

C[C@H]1[C@H](Br)[C@:2]1([O:1]C)[NH2:3] → C[C@H]1[C@H](Br)[C:2]1=[NH:3].C[OH:1] (loss of methanol): broken O1–C2, N3–H4; formed O1–H4; barrier 65.0 ± 0.6 kcal/mol; ΔE 28.9 ± 0.6 kcal/mol

CO[C@@]1([NH2:1])[C@@H:2](C)[C@@H:3]1[Br:4] → COC1([NH3+:1])[C:2](C)=[CH:3]1.[Br-:4] (loss of bromide): broken C2–H5, C3–Br4; formed N1–H5; barrier 77.4 ± 0.6 kcal/mol; ΔE 24.9 ± 0.6 kcal/mol

C[C@@H]1[C@@:2]([O:1]C)([NH2:3])[C@H:4]1[Br:5] → C[C@@H]1[C:2](=[NH:3])[C@@H:4]1[O:1]C.[BrH:5] (loss of hydrogen bromide): broken O1–C2, N3–H6, C4–Br5; formed O1–C4, Br5–H6; barrier 77.5 ± 0.6 kcal/mol; ΔE 32.8 ± 0.6 kcal/mol